Calculated relative energies of isomers, kcal/mol (electronic energies, gas phase; best shapes found; ±0.5 kcal/mol)

C[C@H]1CC[C@@H]2CCC=C21  0.0
C[C@H]1C[C@H]2CCCC=C21  14.8
C[C@@]12C[C@H]3CCC[C@@H]1[C@H]32  23.4

CC1=C(Br)CSCC1  0.0
CC/C(C)=C(/Br)C=S  16.6
C=C(Br)C1(C)CCS1  17.8
C=C/C(C)=C(/Br)CS  18.8
C=C(Br)/C(C)=C\CS  20.1
C=C(Br)C(C)CC=S  20.8

CC1=C(F)CC(=N)C1  0.0
CC1=C(F)C=C(N)C1  1.1
CC(C)=C(F)CC#N  1.4
C=C1C[C@]2(N)C[C@]12F  41.8

CCC(O)C(=N)F  0.0
C/C=C/C(F)NO  46.0
CC[C@H]1ON[C@H]1F  55.2

[C-]#[N+][C@H]1CC[C@@H]1F  0.0
F[C@H]1CC[C@@H]2N=C12  21.6
FC1[C]N=CCC1  28.4

CC1C[B-]1(C)C#[O+]  0.0
C/C=C/[BH-](C)C#[O+]  3.1
CB1O[C@]12C[C@H]2C  8.9
CB1CC(C)C1=O  13.5
C/B=C/C(C)C=O  26.9
CB=CC(C)C=O  28.1